Reactions found by calculation (electronic energies, gas phase; products apart; closed-shell steps only; machine-learned potential)

C[C:1]1=C([OH:2])CCPC1>>C[CH:1]1CPCCC1=[O:2]
broken O2-H3; formed C1-H3
barrier 64.5 ± 0.6 kcal/mol, ΔE = -10.3 ± 0.6 kcal/mol

CC1=C(O)[CH2:1][CH2:2][PH:3]C1>>C/C(C[PH2:3])=C(\O)[CH:1]=[CH2:2]
broken C1-H4, C2-P3; formed P3-H4
barrier 71.8 ± 0.6 kcal/mol, ΔE = 21.9 ± 0.6 kcal/mol

CC1=[C:1]([OH:2])[CH2:3]CPC1>>CC1=[C:1]=[CH:3]CPC1.[OH2:2]
broken C1-O2, C3-H4; formed O2-H4
barrier 86.3 ± 0.6 kcal/mol, ΔE = 46.1 ± 0.6 kcal/mol

CC1=[C:1]([OH:2])[CH2:3]CPC1>>CC(CPC[CH3:3])=[C:1]=[O:2]
broken C1-C3, O2-H4; formed C3-H4
barrier 91.5 ± 0.6 kcal/mol, ΔE = 16.5 ± 0.6 kcal/mol

FCC/C(C=[CH2:1])=C1/[CH2:2][CH:3]1Cl>>FCCC1=C[CH2:1][CH2:2]/C1=[CH:3]/Cl
broken C2-C3; formed C1-C2
barrier 40.0 ± 0.8 kcal/mol, ΔE = -35.9 ± 0.7 kcal/mol

C=C/C(CCF)=[C:1]1\[CH2:2][CH:3]1Cl>>C=C/C(CCF)=[CH:1]\[CH:2]=[CH:3]/Cl
broken C1-C3, C2-H4; formed C1-H4
barrier 75.3 ± 0.7 kcal/mol, ΔE = -20.1 ± 0.7 kcal/mol

C/C(=C1\CCC[CH:2]1[Br:3])[SH:1]>>CC(C1=[CH:2]CCC1)=[S:1].[BrH:3]
broken S1-H4, C2-Br3; formed Br3-H4
barrier 19.5 ± 0.7 kcal/mol, ΔE = 15.5 ± 0.7 kcal/mol

C/C([SH:1])=[C:2]1\CCCC1Br>>CC(=[S:1])[C@@H:2]1CCC[C@H]1Br
broken S1-H3; formed C2-H3
barrier 51.6 ± 0.6 kcal/mol, ΔE = 1.1 ± 0.6 kcal/mol

C/[C:1](S)=C1/C(Br)[CH2:4][CH2:3][CH2:2]1>>C[C@H:1](S)C([C@H](Br)[CH:4]=[CH2:3])=[CH2:2]
broken C2-C3, C4-H5; formed C1-H5
barrier 87.8 ± 2.1 kcal/mol, ΔE = 24.3 ± 0.6 kcal/mol